Isomers by computed energy, kcal/mol (electronic energies, gas phase; best shapes found; ±0.6 kcal/mol)

isomer,energy
Cc1cc(CN)ccn1,0.0
CC1=C=C(CN)C=CN1,54.7
CC#C/C(=C\C=N)CN,56.5
CC1=C2/C(=C/N)C2CN1,86.2